Computed reactions, easiest found (gas phase, electronic energies; products apart; closed-shell steps only)

product, barrier, reaction energy (kJ/mol)

# CC1=CO[C@@]2(C)C[C@@H]12
CC1=CC=C(C)OC1	175 ± 1	-56 ± 1
C=C(C)/C=C(/C)C=O	187 ± 1	-30 ± 1
C=C1CC=C(C)CO1	281 ± 1	-24 ± 1

---

# CC[C@@H](O)[C@@H](C)SN
C/C=C/C(C)SN.O	292 ± 2	+52 ± 2
CC.CC(C=O)SN	369 ± 2	+59 ± 2
CCC=O.CCSN	383 ± 2	+65 ± 2

---

# CC#CC(O)C(C)(C)N
CC(C)=N.CC=C=CO	231 ± 3	+90 ± 3
C=C=C=CC(C)(C)N.O	281 ± 3	+100 ± 3
C/C=C1/NC(C)(C)C1O	313 ± 3	-24 ± 3
CC1C=C(O)C(C)(C)N1	333 ± 3	-98 ± 3
C.CC#CC(O)C(C)=N	375 ± 9	+73 ± 3
CC#CC=O.CC(C)N	401 ± 3	+84 ± 3